Loss of hydrogen: 12 computed examples (gas phase, no zero-point energy; closed-shell steps only; from a machine-learned potential)

barrier in kJ/mol
CC1=C(N)SNC1 → C=C1CNSC1=N.[H][H]: 277 ± 2
CN(N)/C(N)=C/O → CN(N)C(=N)C=O.[H][H]: 305 ± 2
C[SiH2]C(N)SCO → C[Si@H]1OCS[C@@H]1N.[H][H]: 198 ± 2
CC(O)C(C)(C)F → CC(=O)C(C)(C)F.[H][H]: 374 ± 2
CCCC(S)C(F)(F)CC → CCCC(=S)C(F)(F)CC.[H][H]: 361 ± 3
CC(O)OCCF → CC(=O)OCCF.[H][H]: 338 ± 2
CCC(N)CCCl → CCC(=N)CCCl.[H][H]: 434 ± 2
NCN1CC[SiH](S)C1 → S[Si]12CCN(CN1)C2.[H][H]: 208 ± 2
CCC(O)=C(C)C → C=C(C)C(=O)CC.[H][H]: 265 ± 1
CCC(/C=C(/C)Cl)=C(/C)N → CCC1=CC(C)(Cl)CC1=N.[H][H]: 402 ± 9
NCC(S)C=C=NN → NN=C=C[C@H]1S[C@@H]1N.[H][H]: 295 ± 2
C/C(=C\O)OCO → C=C(C=O)OCO.[H][H]: 277 ± 1